Calculated reactions, lowest barriers found (gas phase, electronic energies; reactants and products apart; closed-shell steps only; ±0.6 kcal/mol)

product, reaction energy, barrier (kcal/mol)

Reactions of COCOCS(C)(=O)=O.CP(C)C
COCOCS(C)(=O)(O)CP(C)C	+57	84

Reactions of C=CO.COCOCN(C)C
CCO.COCO[C]N(C)C	+14	66
CO[C@H](OCN(C)C)[C@@H](C)O	-27	91
COCO[C@H]([C@@H](C)O)N(C)C	-22	91

Reactions of C=CO.COCOCc1ccco1
COCOCC1(CC=O)CC=CO1	-15	36

Reactions of C=CO.COCOCC1CO1
COCOCC(O)CCC=O	-45	55
COCO[C@H](CCO)[C@H]1CO1	-23	99

Reactions of C=CO.COCOCCC(C)=O
COCOCCC(C)OCC=O	-3	55

Reactions of C=CO.COCOCCC#N
COCOCCC(=N)CC=O	-12	29
COCOCC/C=N/CC=O	-6	46
COCOCC=C=NCCO	+13	56
CC(O)/N=C1/CCOCOC1	-22	77
COCOCC(C#N)CCO	-20	92

Reactions of C=CO.COCOCC1CCC1
COCOC[C@H]1CC[C@H]1[C@H](C)O	-23	88

Reactions of C=CO.COCOCF
C=COCF.COCO	+2	75
COC(O)CCOCF	-24	85
CC(O)COCOCF	-27	88
COCOC(O)CCF	-23	88
COCOCC(O)CF	-18	97
COCOC(F)CCO	-22	100

Reactions of C=CO.COCOCCl
COCOCCC=O.Cl	-11	34
CCC(O)OCOCCl	-28	93
COC(O)CCOCCl	-24	93

Reactions of C=CO.CC#CCOCOC
C=CO/C(C)=C/COCOC	-25	54

Reactions of COCOCCO.O
COCO.OCCO	+4	66
CO.OCCOCO	+6	83

Reactions of COCOCCl.O
COCOCO.Cl	+2	33
CO.OCOCCl	+6	73